Isomers, calculated energies in eV (gas phase, no zero-point energy; best shapes found; machine-learned potential, ±0.02 eV)

isomer,energy
Cc1coc(=O)c(C)n1,0.00
C=C1N=C(C)COC1=O,0.35
C=C1COC(=O)C(C)=N1,0.38
C=C(C=O)/N=C(/C)C=O,1.40
CC1=NC2=C(OC1)OC2,2.57

isomer,energy
CC(C=N)CC=N,0.00
CC1CC=NNC1,0.12
CC(C)/C=C\N=N,0.93
C=C(C)CCN=N,1.03
C=CNN/C=C\C,1.31
CC1C[C]NNC1,1.89
C[C-]1CC=N[NH2+]C1,3.40